Calculated relative energies of isomers, kcal/mol (gas phase, electronic energies; best shapes found; ±0.6 kcal/mol)

isomer,energy
OC1CO/C(=C/S)C1,0.0
S[C@@H]1O[C@@H]2CO[C@H]1C2,0.7
O=CC(O)C/C=C\S,2.8
C1SO[C@@H]2CO[C@H]1C2,4.9
O[C@@H]1CO[C@H](C=S)C1,5.5
OCC(O)/C=C/C=S,10.3
OCC(O)CC=C=S,13.4
CC(C=S)OCC=O,15.2